Isomers, calculated energies in kcal/mol (gas phase, no zero-point energy; best shapes found; ±0.6 kcal/mol)

CC1(C)CC(C)(Br)C1=O  0
CC(C)(C)C(=O)/C=C\Br  5
C=C(Br)C(=O)C(C)(C)C  6
CC(C)(C)C1=C(Br)CO1  29
CC(C)(C)C1(O)C=C1Br  43